Calculated start, saddle point and product (gas phase, electronic energies; ±0.7 kcal/mol)

C=CC(C#CC)(CC)N=C → C#N.C=CC(=C=CC)CC (loss of hydrogen cyanide)

23
reactant, positions in Å
C 0.867 0.967 2.376
C 1.075 0.438 1.174
C 0.016 -0.185 0.289
C 0.021 0.538 -0.996
C 0.030 1.126 -2.052
C 0.057 1.842 -3.323
C 0.376 -1.664 0.013
C 0.475 -2.521 1.264
N -1.269 -0.173 0.990
C -2.256 0.432 0.475
H 1.687 1.387 2.939
H -0.119 0.985 2.819
H 2.071 0.422 0.745
H -0.504 2.772 -3.253
H -0.378 1.240 -4.118
H 1.081 2.085 -3.603
H -0.383 -2.059 -0.664
H 1.322 -1.670 -0.532
H -0.472 -2.538 1.799
H 0.743 -3.542 0.997
H 1.235 -2.138 1.943
H -3.200 0.412 1.011
H -2.209 0.970 -0.473

23
transition state, 44.7 kcal/mol above the reactant
C 1.032 1.147 2.163
C 1.413 0.319 1.193
C 0.547 -0.255 0.119
C 0.338 0.514 -1.000
C -0.562 1.144 -1.637
C -0.826 1.928 -2.869
C 0.707 -1.755 -0.088
C 0.647 -2.575 1.193
N -1.253 -0.233 0.931
C -2.093 0.369 0.314
H 1.750 1.511 2.882
H 0.006 1.465 2.265
H 2.450 0.000 1.142
H -1.437 2.801 -2.650
H -1.356 1.323 -3.604
H 0.110 2.262 -3.310
H -0.059 -2.081 -0.793
H 1.673 -1.913 -0.575
H -0.309 -2.448 1.693
H 0.783 -3.631 0.964
H 1.431 -2.280 1.889
H -3.144 0.553 0.461
H -1.584 0.960 -0.863

23
product, -0.3 kcal/mol relative to the reactant
C 1.392 1.481 1.660
C 1.742 0.447 0.890
C 0.873 -0.208 -0.105
C -0.097 0.442 -0.707
C -1.041 1.096 -1.333
C -0.860 1.804 -2.647
C 1.136 -1.670 -0.377
C 0.855 -2.539 0.846
N -2.216 -0.688 1.949
C -3.203 -0.192 1.619
H 2.090 1.914 2.361
H 0.398 1.902 1.605
H 2.734 0.018 0.996
H -1.069 2.869 -2.545
H -1.546 1.406 -3.396
H 0.157 1.685 -3.012
H 0.527 -1.997 -1.218
H 2.183 -1.781 -0.674
H -0.190 -2.457 1.139
H 1.081 -3.585 0.637
H 1.460 -2.226 1.696
H -4.116 0.265 1.315
H -2.027 1.139 -0.877

Bond lengths, start to saddle to product (Å; atoms in order): C3–N9 1.46, 1.97, 3.74; C10–H23 1.09, 1.41, 3.06; C5–H23 2.74, 1.29, 1.09


C/N=C/S(C)(=O)=O.C=[N+]([O-])[O-] → C=NC=S(C)(=O)[O-].C[N+](=O)[O-] (hydrogen transfer between molecules)

20
reactant, positions in Å
C -0.488 0.868 -0.785
N -1.684 0.901 -0.385
C -2.363 -0.393 -0.379
S 0.454 2.382 -0.813
C 1.701 2.023 0.381
O -0.327 3.498 -0.358
O 1.080 2.451 -2.110
H 0.074 -0.021 -1.094
H -1.731 -1.210 -0.731
H -2.684 -0.595 0.642
H -3.260 -0.309 -0.994
H 2.470 2.781 0.249
H 1.251 2.078 1.368
H 2.068 1.013 0.203
C 0.304 -2.978 1.118
N 0.720 -1.984 0.354
O 0.547 -2.020 -0.922
O 1.287 -0.949 0.870
H -0.152 -3.819 0.627
H 0.485 -2.898 2.173

20
transition state, 24.6 kcal/mol above the reactant
C -0.671 0.904 -1.209
N -1.452 0.573 -0.244
C -2.027 -0.675 -0.197
S 0.265 2.369 -1.055
C 1.305 2.040 0.337
O -0.561 3.496 -0.707
O 1.095 2.459 -2.232
H -0.424 0.296 -2.081
H -2.120 -1.212 -1.148
H -1.053 -1.456 0.478
H -2.914 -0.722 0.429
H 1.958 2.903 0.447
H 0.663 1.917 1.204
H 1.869 1.127 0.161
C -0.118 -2.281 1.087
N 1.151 -1.972 0.563
O 1.514 -2.520 -0.493
O 1.841 -1.098 1.126
H -0.407 -3.287 0.807
H -0.161 -2.046 2.143

20
product, +6.8 kcal/mol relative to the reactant
C -0.943 0.713 -1.001
N -1.788 0.353 -0.019
C -2.472 -0.749 -0.043
S -0.207 2.233 -0.911
C 0.879 2.164 0.501
O -1.110 3.317 -0.588
O 0.634 2.383 -2.082
H -0.830 0.203 -1.954
H -2.454 -1.435 -0.897
H 0.359 -0.905 -0.067
H -3.127 -0.977 0.788
H 1.299 3.158 0.642
H 0.278 1.877 1.361
H 1.664 1.433 0.316
C 0.505 -1.806 0.537
N 1.922 -2.215 0.403
O 2.210 -2.985 -0.503
O 2.729 -1.746 1.194
H -0.110 -2.614 0.161
H 0.317 -1.588 1.580

Changing bonds at start, saddle and product (Å; atoms numbered as listed): C3–H10 1.09, 1.42, 2.84; H10–C15 3.85, 1.39, 1.10


N#CC1=NNCN1 → C=[NH+][C-](C#N)N=N (ring opening)

11
reactant, positions in Å
N -0.800 1.706 2.920
C -0.641 1.238 1.873
C -0.401 0.601 0.621
N -0.532 1.194 -0.510
N -0.325 0.189 -1.469
C 0.427 -0.893 -0.825
N -0.091 -0.760 0.536
H 0.123 0.593 -2.277
H 0.169 -1.855 -1.259
H 1.517 -0.739 -0.865
H 0.490 -1.121 1.275

11
transition state, 51.7 kcal/mol above the reactant
N -1.503 1.174 2.625
C -0.995 0.958 1.601
C -0.379 0.616 0.389
N -0.225 1.436 -0.653
N 0.527 1.028 -1.613
C 0.128 -1.647 -0.180
N 0.469 -0.558 0.382
H 0.497 1.767 -2.311
H -0.898 -1.753 -0.501
H 0.857 -2.434 -0.313
H 1.457 -0.433 0.595

11
product, +29.6 kcal/mol relative to the reactant
N -2.321 0.620 1.728
C -1.436 0.675 0.978
C -0.339 0.605 0.097
N 0.114 1.694 -0.592
N 1.117 1.458 -1.337
C 0.080 -1.759 0.448
N 0.300 -0.583 -0.075
H 1.356 2.337 -1.792
H -0.734 -1.880 1.145
H 0.728 -2.569 0.164
H 1.071 -0.445 -0.741

Bond lengths, start to saddle to product (Å; atoms in order): N5–C6 1.47, 3.06, 3.82